Calculated reactions, lowest barriers found (gas phase, no zero-point energy; products apart; machine-learned potential, ±3 kJ/mol)

C=N[C@@H]1COC(C)=C[C@H]1C

| product | reaction energy (kJ/mol) | barrier (kJ/mol) | kind |
|---|---|---|---|
| C/C=C/C(C)=O.C=CN=C | 102 | 223 | retro-[4+2] cycloaddition |
| C=C=C[C@@H](C)[C@@H](CO)N=C | 142 | 366 |  |
| C=N[C@H](C=O)[C@H](C)/C=C/C | 46 | 439 |  |